Calculated barriers (electronic energies, gas phase; relative to separate molecules; closed-shell steps only; machine-learned potential)

C=CO/C(F)=C1/O[C@@H](C)[Si@@H]1S

| product | barrier (kcal/mol) | kind |
|---|---|---|
| C=CO/C(F)=C/OC(C)[SiH]=S | 40.3 ± 0.8 |  |
| C#C.C[C@@H]1O[C@H](C(=O)F)[Si@H]1S | 48.8 ± 0.8 | loss of acetylene |
| C=CO/C(F)=C(/OCC)[SiH]=S | 49.1 ± 0.8 |  |
| C[C@@H]1OC2=C(F)O[C@H](C)[Si@@]21S | 51.9 ± 0.8 |  |
| C=CO/C(F)=C(/O)[SiH](S)C=C | 56.4 ± 0.8 |  |
| C[C@@H]1OC2=C(F)OCCS[Si@H]21 | 59.6 ± 0.8 |  |

C/C=C(\C)N(S)NC

| product | barrier (kcal/mol) | kind |
|---|---|---|
| C/C=C(\C)N([S-])[NH2+]C | 30.4 ± 0.6 | [1,3] hydrogen shift |

C/[S+]=C1\CCC1CN

| product | barrier (kcal/mol) | kind |
|---|---|---|
| CC/C(=C\C=[NH2+])SC | 44.4 ± 0.6 |  |

C[N+](C)=CNC(C)(C)C

| product | barrier (kcal/mol) | kind |
|---|---|---|
| CC(C)CNC=[N+](C)C | 67.0 ± 0.7 |  |
| C/N=C/[NH+](C)C(C)(C)C | 82.6 ± 0.7 | [1,3] shift of a group |

C/N=C(/N)C(C)(C)F

| product | barrier (kcal/mol) | kind |
|---|---|---|
| CNC(=N)C(C)(C)F | 43.0 ± 0.6 | [1,3] hydrogen shift |

C=CC(F)P.O=C(Cl)/N=N\Br

| product | barrier (kcal/mol) | kind |
|---|---|---|
| O=C(Cl)/N=N/C[C@@H](Br)[C@H](F)P | 27.1 ± 0.8 |  |
| F[C@@H](P)[C@H]1CN(Br)N=C(Cl)O1 | 28.8 ± 0.9 | [4+2] cycloaddition |
| F[C@@H](P)[C@H]1COC(Cl)=NN1Br | 30.7 ± 0.8 | [4+2] cycloaddition |
| F/C(P)=C\COC(Cl)/N=N\Br | 45.5 ± 0.8 | addition |

C[C@@H]1C2=C=C=C(O)[C@@]1(O)CO2

| product | barrier (kcal/mol) | kind |
|---|---|---|
| C/C=C1\C#CC(O)=C(O)CO1 | 7.5 ± 0.6 | ring opening |
| C[C@@H]1C2=C=CC(=O)[C@@]1(O)CO2 | 13.7 ± 0.5 | [1,3] hydrogen shift |
| C[C@@H]1C(=O)C#C[C@@]2(O)C[C@@]12O | 26.2 ± 2.1 | [1,5] shift of a group |
| C[C@H]1[C@]2(O)CO[C@]12C#C[C]O | 42.7 ± 0.5 | [1,4] shift of a group |

CN(C)N=C=NC(=O)O

| product | barrier (kcal/mol) | kind |
|---|---|---|
| CN(C)NC#N.O=C=O | 36.8 ± 0.6 | loss of carbon dioxide |
| C=NC.N#CNC(=O)O | 39.6 ± 0.6 |  |
| CN(C)/N=C(/O)N=C=O | 40.7 ± 0.7 | [1,3] shift of a group |